Loss of hydrogen chloride, calculated (electronic energies, gas phase; products apart; closed-shell steps only; machine-learned potential)

(reaction energy, barrier; kJ/mol)
- CCN(CN)C(O)Cl → CCN(C=O)CN.Cl: -21 ± 2, 7 ± 2
- CC/C(O)=C/CCl → C=CC(=O)CC.Cl: 35 ± 2, 82 ± 2
- C[C@@]1(F)C[Si@H]1C[C@H](N)Cl → C[C@@]1(F)C[Si@H]1/C=C/N.Cl: 64 ± 3, 127 ± 3
- C/C(=C/CCl)CCl → C=C/C(C)=C\Cl.Cl: 59 ± 2, 204 ± 2
- C/C(=C/CCl)CCl → C=C(C)/C=C\Cl.Cl: 69 ± 2, 220 ± 2
- FC(Cl)=C=C1CCOC1 → Cl.FC#CC1=CCOC1: 113 ± 3, 249 ± 3
- OCC/C=C/C=C\CCl → C=C=C/C=C/CCO.Cl: 125 ± 3, 266 ± 9